Computed reactions, easiest found (gas phase, electronic energies; relative to separate molecules; products apart, ions in contact; closed-shell steps only)

# O[C@@]1(Br)CC[C@@]12NCCO2
  Br.O=C1CCC12NCCO2   energy change 0.59 ± 0.03 eV   barrier 1.45 ± 0.03 eV
  OC(Br)CCC1=NCCO1   energy change -0.70 ± 0.03 eV   barrier 2.40 ± 0.03 eV
  OCC/N=C1\CCC1(O)Br   energy change 0.48 ± 0.03 eV   barrier 3.04 ± 0.03 eV
  CCC(O)(Br)C1=NCCO1   energy change -0.67 ± 0.03 eV   barrier 3.19 ± 0.09 eV
  CCC1(C(=O)Br)NCCO1   energy change -0.61 ± 0.03 eV   barrier 3.28 ± 0.03 eV


# NCC(Cl)(Cl)CO
  OCC1(Cl)C[NH2+]1.[Cl-]   energy change 1.41 ± 0.02 eV   barrier 1.96 ± 0.02 eV
  Cl.N/C=C(/Cl)CO   energy change 0.71 ± 0.02 eV   barrier 2.22 ± 0.02 eV
  Cl.NC/C(Cl)=C\O   energy change 0.59 ± 0.02 eV   barrier 2.32 ± 0.02 eV
  Cl.N/C=C(\Cl)CO   energy change 0.54 ± 0.02 eV   barrier 2.63 ± 0.02 eV
  Cl.NCC(Cl)C=O   energy change 0.39 ± 0.02 eV   barrier 2.68 ± 0.02 eV
  NCC(Cl)(Cl)C=O.[H][H]   energy change 1.24 ± 0.02 eV   barrier 2.86 ± 0.02 eV
  C=O.NCC(Cl)Cl   energy change 0.97 ± 0.02 eV   barrier 4.29 ± 0.02 eV


# BC(C)C(C)=O.C#COCN
  C#COC[NH2+]C(C)[BH2-]C(C)=O   energy change -0.18 ± 0.03 eV   barrier 1.58 ± 0.03 eV


# COCN(C)C(C)(C)CO
  C=O.COCN(C)C(C)C   energy change 0.99 ± 0.03 eV   barrier 4.04 ± 0.03 eV
  C.CN(C=O)C(C)(C)CO   energy change -0.69 ± 0.03 eV   barrier 4.25 ± 0.09 eV